Computed reactions and their energies (gas phase, no zero-point energy; relative to separate molecules; from a machine-learned potential, ±0.04 eV)

# C=C/C=C/OC.CC(=O)C(N)=O
→ CO[C@H]1C=CCO[C@]1(N)C(C)=O: ΔE = -0.10 eV  ([4+2] cycloaddition)
→ C=C=C[C@H](OC)[C@@](C)(O)C(N)=O: ΔE = 0.03 eV  (addition)